Calculated barriers (electronic energies, gas phase; closed-shell steps only; ±0.7 kcal/mol)

**C[C@@H]1[C@@H](C)C(=S)O[C@H]1C**

| product | barrier (kcal/mol) | kind |
|---|---|---|
| C=C[C@H](C)[C@@H](C)C(=O)S | 57.8 |  |
| CC(=O)[C@H](C)[C@@H](C)C=S | 77.5 |  |

**C=C[C@H]1CP[C@@H](C)[C@@]1(C)O**

| product | barrier (kcal/mol) | kind |
|---|---|---|
| C/C=C/CPC(C)C(C)=O | 42.0 |  |
| C=C[C@H]1CP[C@@H](C)C1=C.O | 69.4 | loss of water |
| C=CC(CPCC)C(C)=O | 83.2 |  |
| C=CCCPC(C)C(C)=O | 84.8 |  |
| C[C@@H]1C[C@@H]2PC[C@H]1[C@]2(C)O | 94.9 |  |

**O=C1OC2(CCO2)CCS1**

| product | barrier (kcal/mol) | kind |
|---|---|---|
| C1CC2(CCS2)O1.O=C=O | 46.2 | loss of carbon dioxide |
| O=C(O)SCCC1=CCO1 | 46.7 |  |
| O=C1CCOC(=O)SCC1 | 47.6 |  |
| C=C1CCSC(=O)O1.C=O | 58.8 | retro-[2+2] cycloaddition |
| C=C.O=C1CCSC(=O)O1 | 62.7 | retro-[2+2] cycloaddition |
| O=C1CCSC(=O)CCO1 | 74.4 |  |
| O=C1O/C(=C\CO)CCS1 | 94.1 |  |

**CC1(Cl)C[SiH2]CC(=C=O)S1**

| product | barrier (kcal/mol) | kind |
|---|---|---|
| CC1=[S+]/C(=C(/[O-])Cl)C[SiH2]C1 | 37.6 | [1,4] shift of a group |
| C[C@]1(Cl)C[Si@@H]2C[C@]2(C=O)S1 | 46.8 |  |
| C=C(Cl)C[SiH2]CC(=S)C=O | 58.8 |  |
| C/C(Cl)=C\[SiH2]CC(=S)C=O | 59.7 |  |
| C/C(Cl)=C\[SiH2]CC1SC1=O | 60.9 |  |
| C/C(Cl)=C/[SiH2]CC(=S)C=O | 61.0 |  |
| CC1(Cl)C[SiH2]C=C([C-]=O)[SH+]1 | 79.1 | hydrogen shift |